Calculated reaction energies (electronic energies, gas phase; reactants and products apart; closed-shell steps only; machine-learned potential, ±0.03 eV)

**C[C@H](CCl)[C@@H](C)C(C)(C)C**
* C[C@@H]1C[C@]1(C)C(C)(C)C.Cl, energy change 1.08 eV  (loss of hydrogen chloride)
* C[C@@H]1CCC(C)(C)[C@@H]1C.Cl, energy change 0.01 eV  (loss of hydrogen chloride)
* C=C(C)C.CCC(C)CCl, energy change 0.79 eV

**C=C(N/C(C)=C(\C)O)OCN**
* C=C=C(C)NC(=C)OCN.O, energy change 1.22 eV  (loss of water)
* C=CN/C(C)=C(\C)O.NC=O, energy change -0.24 eV

**CCC(Cl)OC(C)=O**
* CC(=O)Cl.CCC=O, energy change 0.86 eV
* C/C=C\OC(C)=O.Cl, energy change 0.82 eV  (loss of hydrogen chloride)
* C/C=C/OC(C)=O.Cl, energy change 0.84 eV  (loss of hydrogen chloride)
* C/C=C\Cl.CC(=O)O, energy change 0.69 eV  (loss of acetic acid)
* C/C=C/Cl.CC(=O)O, energy change 0.72 eV  (loss of acetic acid)
* CC(=O)OCC(C)Cl, energy change 0.00 eV
* C=C(O)OC(Cl)CC, energy change 1.15 eV  ([1,3] hydrogen shift)
* CC(=O)CCC(O)Cl, energy change 0.31 eV

**ClCCCc1ccco1**
* C=CCc1ccco1.Cl, energy change 0.89 eV  (loss of hydrogen chloride)
* ClC[C@H]1C[C@@]12C=CCO2, energy change 1.36 eV
* O/C=C\C=C=CCCCl, energy change 1.61 eV
* C=C=CC(=O)CCCCl, energy change 1.14 eV

**CS/C(S)=C(\C)Cl**
* C[SH+]/C([S-])=C(\C)Cl, energy change 1.52 eV  ([1,3] hydrogen shift)
* CSC(C)=C=S.Cl, energy change 0.83 eV  (loss of hydrogen chloride)
* C.C=C(Cl)C(=S)S, energy change 0.66 eV  (loss of methane)
* C=C(Cl)C(=S)SC.[H][H], energy change 1.22 eV  (loss of hydrogen)
* CC(C)(Cl)C(=S)S, energy change -0.37 eV  ([1,3] shift of a group)

**NOC(O)F.O=C1NC(O)O1**
* O=C(NOC(O)F)NC(O)O, energy change -0.86 eV
* N[C@H](O)OC(=O)NO[C@@H](O)F, energy change -0.86 eV

**CN(C)C(C)(O)C/C=C/N**
* CN(C)C(C)(O)CCC=N, energy change 0.00 eV  ([1,3] hydrogen shift)
* C/C=C/N.CC(=O)N(C)C, energy change -0.13 eV
* CN(C)[C@]1(C)C[C@@H](CN)O1, energy change 0.46 eV
* CN(C)C(C)(O)C/[C-]=C/[NH3+], energy change 3.06 eV  ([1,3] hydrogen shift)

**CONC(O)S.O=CC(F)CO**
* CON[C@H](O)S[C@@H](O)[C@@H](F)CO, energy change -0.71 eV  (addition)